Easiest computed reactions found for NC(=O)CF, by partner (electronic energies, gas phase; reactants and products apart; closed-shell steps only; ±2 kJ/mol)

| partner | products | barrier (kJ/mol) | reaction energy (kJ/mol) |
|---|---|---|---|
| formonitrile oxide | N=C(CF)O/C=N\O | 53 | -48 |
| hydrogen chloride | NC(O)(Cl)CF | 70 | 23 |
| hydrogen sulfide | NC(O)(S)CF | 140 | 27 |
| hydroxylamine | NOC(N)(O)CF | 145 | -3 |
| imidazole | NC(O)(CF)n1ccnc1 | 172 | 19 |
| hydrazine | NNC(N)(O)CF | 177 | -5 |
| pyrrole | N[C@]1(CF)O[C@@H]2C=C[C@H]1N2 | 185 | 117 |
| aniline | N.O=C(CF)Nc1ccccc1 | 197 | -5 |
| boron trifluoride | [NH2+]=C(O)C(F)[B-](F)(F)F | 286 | 43 |
| trimethylamine | CN.CN(C)C(=O)CF | 355 | 22 |